Isomers, calculated energies in kcal/mol (gas phase, electronic energies; best shapes found; machine-learned potential)

C=CC(C=C=O)(NBr)C(=C)Cl < C=C(Cl)[C@]1(NBr)C(=C=O)[C@H]1C < C=C[C@]1(NBr)C(=C=O)[C@@]1(C)Cl < C=C[C@]1(NBr)C(=C=O)[C@]1(C)Cl < C=CC1(C(=C)Cl)/C(=C\O)N1Br < C=CC(C#CO)(NBr)C(=C)Cl < C=C[C@]1(C#CO)N(Br)[C@]1(C)Cl < C=C[C@]1(NBr)C2=C(O)C[C@]21Cl
0.0, 7.6 ± 0.8, 9.1 ± 0.8, 10.5 ± 0.8, 23.8 ± 0.8, 30.7 ± 0.8, 33.5 ± 0.8, 54.4 ± 0.8

---

CC(=O)/C=C/C=C=O < CC(=O)C1C=CC1=O < O=C/C=C\C1CC1=O
0.0, 6.3 ± 0.3, 31.4 ± 0.3

---

C[C@H]1CNC(=O)[C@]1(O)F < CCCNC(=O)C(=O)F < C[C@H]1CN=C(O)[C@]1(O)F < C[C@H]1C[NH2+]C(=O)[C@]1([O-])F < C=CCN/C(O)=C(/O)F
0.0, 4.5 ± 0.6, 14.1 ± 0.6, 51.5 ± 0.6, 56.8 ± 0.6

---

C=C1CCCC12S/C2=C/C < C=C1CCCC1(S)C#CC < CC#C[C@]1(S)CC[C@@H]2C[C@@H]21 < C=C(CCC)C(=S)C#CC < C=CCCCC(=S)C#CC < C=C=C1[C@@]2(C)CCC[C@@]12S < C=CC(S)(C#CC)C(=C)C
0.0, 10.6 ± 0.7, 15.5 ± 0.7, 17.6 ± 0.7, 22.8 ± 0.7, 26.5 ± 0.7, 29.7 ± 0.7

---

OC1=CC(=S)SCC1 < O=C(C=C=S)CCS < O/C(=C/C=S)CC=S < OC1(C=C=S)CCS1 < OC1(C#CS)CCS1
0.0, 20.5 ± 0.6, 28.5 ± 0.6, 34.5 ± 0.6, 50.5 ± 0.6

---

C=CC(N)(OCC)C(C)=S < C=CC(N)(OCC)C(=C)S < C=[C-]C([NH3+])(OCC)C(C)=S
0.0, 3.7 ± 0.7, 57.8 ± 0.7

---

CC(C)SC(=O)SN < CC(C)SC(=S)ON < CC(C)SC1(S)NO1
0.0, 41.1 ± 0.6, 60.8 ± 0.6

---

CC(C#N)(NN)OCO < C/C(=C/N=N/N)OCO < CC(=C=NNN)OCO
0.0, 14.4 ± 0.6, 45.1 ± 0.6

---

C#C/C(Br)=C\C(=O)O < O=C1C=C(Br)/C1=C/O < O=C=CC(Br)=C=CO < O=C/C=C(/Br)C#CO
0.0, 5.0 ± 0.6, 19.1 ± 0.6, 26.4 ± 0.6

---

CC1=[N+]([S-])C(OCCl)C1 < C=C1CC(OCCl)N1S < C#CCC(NS)OCCl
0.0, 4.9 ± 0.6, 16.6 ± 0.6